Isomers by computed energy, kcal/mol (gas phase, electronic energies; best shapes found; ±0.6 kcal/mol)

| isomer | energy |
|---|---|
| C/C(F)=C(\S)C=N | 0 |
| C/C(F)=C(\[S-])C=[NH2+] | 5 |
| C/C(F)=C(/[S-])C=[NH2+] | 9 |
| CC1(F)S/C1=C\N | 9 |

---

| isomer | energy |
|---|---|
| CC1=C(CN)CC=CC1C | 0 |
| C[C@@H]1[C@@H]2C=C[C@H](CN)[C@]12C | 13 |
| CC1=C2CN[C@@H](C2)C[C@@H]1C | 22 |

---

| isomer | energy |
|---|---|
| C=C1CC(F)(F)C=N1 | 0 |
| CC1(F)C=C(F)C=N1 | 6 |
| FC1=CC(F)CN=C1 | 7 |
| FC1=CC(F)C=NC1 | 8 |
| FC1=CN=CC(F)C1 | 9 |
| F[C@]12C=N[C@](F)(C1)C2 | 26 |
| FC1=CN2CC2(F)C1 | 28 |
| C=C(F)/C=N\C(=C)F | 29 |

---

| isomer | energy |
|---|---|
| CC(ON)C1=CCCCN1 | 0 |
| C[C@@H]1ON[C@@]12CCCCN2 | 10 |
| CC(O[NH-])C1=[NH+]CCCC1 | 44 |
| CC(ON)C1=CC[CH-]C[NH2+]1 | 75 |